[R]C=CC=O with nitrone ([3+2] cycloaddition): computed barriers for 5 substituents R (gas phase, electronic energies; relative to separate molecules; lowest routes found; ±0.7 kcal/mol)

R = dimethylphosphino: C=[N+](C)[O-].CP(C)/C=C\C=O → CN1COC(/C=C\P(C)C)O1

barrier, kcal/mol
C=[N+](C)[O-].O=C/C=C\O → CN1COC(/C=C\O)O1: 2.7
C=[N+](C)[O-].CP(C)/C=C\C=O → CN1COC(/C=C\P(C)C)O1: 6.7
C=[N+](C)[O-].O=C/C=C\CCl → CN1COC(/C=C\CCl)O1: 7.7
C=CC=O.C=[N+](C)[O-] → C=CC1OCN(C)O1: 8.9
C=[N+](C)[O-].O=C/C=C\CF → CN1COC(/C=C\CF)O1: 9.9